Isomers by computed energy, eV (gas phase, no zero-point energy; best shapes found; machine-learned potential)

CCO/N=C/C=C(/C)Br  0.00
CCO/N=C/C=C(\C)Br  0.05 ± 0.03
CCO[C@@H]1[C@H]2N1[C@@]2(C)Br  0.46 ± 0.03
CCON1C=CC1(C)Br  1.09 ± 0.03

---

CC(Cl)/C(CN)=N/O  0.00
CC(Cl)/C(CN)=N\O  0.07 ± 0.02
C[C@@H](Cl)[C@H](CN)N=O  0.75 ± 0.02
C[C@@H](Cl)[C@H](C=[NH2+])N[O-]  1.89 ± 0.09

---

O=C1CC(C(=O)O)CO1  0.00
O=C1CC(CO)C(=O)O1  0.26 ± 0.02
O=C(O)CC1COC1=O  0.60 ± 0.02
O=C1O[C@@]2(O)C[C@@H]1CO2  0.72 ± 0.02
O=C1CC(CO)=C(O)O1  1.15 ± 0.02
O=C=C(CO)CC(=O)O  1.38 ± 0.02
O=C=CC(CO)C(=O)O  1.42 ± 0.02

---

C/C=C/C#CCC(O)O  0.00
C=CC=C=CCC(O)O  0.08 ± 0.02
CCC=C=C=CC(O)O  0.57 ± 0.02
C[C@@H](O)C=C=C1C[C@@H]1O  1.30 ± 0.02